Isomers by computed energy, kcal/mol (gas phase, electronic energies; best shapes found; from a machine-learned potential, ±0.5 kcal/mol)

CC(=[N+]=[N-])C(=O)O  0
C=C(N=N)C(=O)O  17
Cc1nnoc1O  21